Loss of nitrogen, calculated (gas phase, electronic energies; products apart, ions in contact; closed-shell steps only; machine-learned potential, ±3 kJ/mol)

barrier, reaction energy in kJ/mol
CC1=CC1N=N>>CC1=CC1.N#N  72  -197
CC1=CC1N=N>>CC1C=C1.N#N  87  -183
CP(C)c1cccc([N+]#N)c1>>CP12(C)[CH+]C13C=CC=C32.N#N  222  -70
N#[N+]c1cccc(S)c1>>N#N.SC1=C=CC=C[CH+]1  305  133
N#[N+]c1ccccc1>>C1=CC=C[CH+]C=1.N#N  314  129
N#[N+]c1cccc(Br)c1>>BrC1=CC=[C+]C=C1.N#N  314  137
N#[N+]c1cccc(Br)c1>>BrC1=C=CC=C[CH+]1.N#N  317  146
N#[N+]c1cccc(Cl)c1>>ClC1=C=CC=C[CH+]1.N#N  319  157
N#[N+]c1cccc(F)c1>>FC1=C=CC=C[CH+]1.N#N  323  186
N#[N+]c1cccc([SiH3])c1>>N#N.[SiH2]=C1C=CC=C[CH+]1  463  -115